Computed reactions, easiest found (electronic energies, gas phase; relative to the pair in contact; products in contact)

CC(=O)OC(C)=O.C[S-]
  CC(=O)[O-].CSC(C)=O   reaction energy -60 ± 3 kJ/mol; Ea = 44 ± 3 kJ/mol
  C=C([O-])OC(C)=O.CS   reaction energy 59 ± 3 kJ/mol; Ea = 68 ± 3 kJ/mol

---

CC(=O)C(N)=O.C[S-]
  CC(=O)C(=N)[O-].CS   reaction energy 20 ± 2 kJ/mol; Ea = 25 ± 2 kJ/mol

---

C=[NH2+].CS(=O)CC=O
  C=COC[NH2+]S(C)=O   reaction energy 17 ± 2 kJ/mol; Ea = 100 ± 2 kJ/mol
  C[S+](O)/C=C\OCN   reaction energy -60 ± 2 kJ/mol; Ea = 113 ± 2 kJ/mol

---

C=[NH2+].CC(=O)[SiH3]
  C/C([SiH3])=[O+]/CN   reaction energy 27 ± 2 kJ/mol; Ea = 29 ± 2 kJ/mol
  C=[NH+][SiH2]C(C)=O.[H][H]   reaction energy 28 ± 2 kJ/mol; Ea = 233 ± 2 kJ/mol

---

C=[NH2+].CC#CC(C)=O
  C=C=C(C[NH3+])C(C)=O   reaction energy -122 ± 2 kJ/mol; Ea = 56 ± 2 kJ/mol
  CC=C=C(C)OC=[NH2+]   reaction energy -62 ± 2 kJ/mol; Ea = 186 ± 3 kJ/mol

---

C=[NH2+].Nc1ccc(CC=O)cc1
  NCC1(CC=O)C=CC(=[NH2+])C=C1   reaction energy -24 ± 4 kJ/mol; Ea = 3 ± 4 kJ/mol

---

C=[NH2+].O=CC[SiH3]
  [NH3+]CO/C=C\[SiH3]   reaction energy 30 ± 2 kJ/mol; Ea = 104 ± 2 kJ/mol
  C=[NH+][SiH3].CC=O   reaction energy -67 ± 2 kJ/mol; Ea = 216 ± 2 kJ/mol
  C[NH2+]O/C=C/[SiH3]   reaction energy 179 ± 2 kJ/mol; Ea = 254 ± 2 kJ/mol

---

C=[NH2+].CSC(C)=O
  CSC1(C)[NH2+]CO1   reaction energy 83 ± 2 kJ/mol; Ea = 98 ± 2 kJ/mol
  CSC(C)OC=[NH2+]   reaction energy -8 ± 2 kJ/mol; Ea = 206 ± 2 kJ/mol
  C/[S+]=C(\O)CCN   reaction energy 8 ± 2 kJ/mol; Ea = 278 ± 2 kJ/mol
  CC(=O)SCC[NH3+]   reaction energy -92 ± 2 kJ/mol; Ea = 279 ± 2 kJ/mol
  C[NH2+]COC(C)=S   reaction energy 2 ± 2 kJ/mol; Ea = 288 ± 2 kJ/mol
  CS[NH2+]CC(C)=O   reaction energy 26 ± 2 kJ/mol; Ea = 292 ± 9 kJ/mol
  C=C(O)[S+](C)CN   reaction energy 70 ± 2 kJ/mol; Ea = 320 ± 2 kJ/mol
  C[NH2+]CO[C]SC   reaction energy 209 ± 2 kJ/mol; Ea = 397 ± 2 kJ/mol

---

CC(C)CC=O.C[O-]
  CC(C)C[C-]=O.CO   reaction energy 41 ± 1 kJ/mol; Ea = 49 ± 1 kJ/mol
  C=C(C)CC[O-].CO   reaction energy 65 ± 1 kJ/mol; Ea = 194 ± 2 kJ/mol
  C=C[O-].COC(C)C   reaction energy -9 ± 1 kJ/mol; Ea = 279 ± 1 kJ/mol
  COC.C[CH-]CC=O   reaction energy 166 ± 2 kJ/mol; Ea = 378 ± 1 kJ/mol

---

C[O-].O=CCF
  CO.O=[C-]CF   reaction energy 30 ± 2 kJ/mol; Ea = 38 ± 2 kJ/mol

---

CC(=O)c1ccc(C)cc1.C[O-]
  C=c1ccc(=C(C)[O-])cc1.CO   reaction energy -56 ± 2 kJ/mol; Ea = 16 ± 2 kJ/mol

---

CC(=O)C1CCC1.C[O-]
  C=C([O-])C1CCC1.CO   reaction energy -37 ± 2 kJ/mol; Ea = 10 ± 2 kJ/mol
  C=CC/C=C(/C)[O-].CO   reaction energy -48 ± 2 kJ/mol; Ea = 198 ± 2 kJ/mol
  COCCC/C=C(/C)[O-]   reaction energy -84 ± 2 kJ/mol; Ea = 200 ± 2 kJ/mol
  [CH2-]C(CCOC)C(C)=O   reaction energy 59 ± 2 kJ/mol; Ea = 304 ± 3 kJ/mol